Easiest calculated reactions found for CC#CC1CO1, by partner (gas phase, electronic energies; relative to separate molecules; ±0.5 kcal/mol)

barrier and reaction energy in kcal/mol
acetic acid → C/C=C(/OC(C)=O)C1CO1   35   -24
vinyl alcohol → CC(=C=C1CO1)CCO   36   -13
1-methoxybutadiene → C=C=C([C@H]1CO1)[C@H](C)/C=C\OC   37   -21
imidazole → C=C=C(C1NC=CN1)C1CO1   38   11
formic acid → C=C=C(C(O)O)C1CO1   40   -1
methylamine → CC#CC(CO)NC   43   -34
dimethylamine → CC#CC(O)CN(C)C   45   -35